Isomers, calculated energies in kcal/mol (gas phase, no zero-point energy; best shapes found; ±0.4 kcal/mol)

O=C(Cl)CCCl < OCC=C(Cl)Cl < ClC1(Cl)CCO1
0.0, 26.8, 29.2